Easiest reactions found, calculated (electronic energies, gas phase; products apart; closed-shell steps only; ±0.5 kcal/mol)

reaction, barrier, reaction energy (kcal/mol)
CCC(O)=C=CN >> CCC(=O)/C=C/N  33.9  -31.2
CCC(O)=C=CN >> CCC([O-])=C=C[NH3+]  35.1  +32.2
CCC(O)=C=CN >> CC/C(O)=C\C=N  43.7  -20.1
CCC(O)=C=CN >> CCC#CC=N.O  48.0  +11.9
CCC(O)=C=CN >> CCC#CC(N)O  60.5  +2.2
CCC(O)=C=CN >> CC=C=C=CN.O  76.0  +20.8
CCC(O)=C=CN >> CC.NC=C=C=O  89.5  +4.5
N=C(CN)CS >> NC/C(N)=C\S  64.2  +2.1
N=C(CN)CS >> NC1(CS)CN1  72.4  +13.5
N=C(CN)CS >> CN.N=C1CS1  82.0  +31.2
N=C(CN)CS >> N=CC(=N)CS.[H][H]  108.3  +29.6
CB(O)C=C=CO >> CB(O)/C=C\C=O  52.4  -20.6
CB(O)C=C=CO >> C#CC(O)B(C)O  75.3  +5.7
C=C(O)N1C=C(C)C1 >> C=C(C)/C=N/C(=C)O  26.3  -21.7
C=C(O)N1C=C(C)C1 >> C=C=O.CC1C=NC1  42.9  +11.5
C=C(O)N1C=C(C)C1 >> C=C(C)/C=N\C(=C)O  45.1  -14.1